[R]C=CC=O with silane (addition): calculated barriers for 10 substituents R (gas phase, electronic energies; relative to separate molecules; lowest routes found; ±0.5 kcal/mol)

R = oxiranyl: O=C/C=C/C1CO1.[SiH4] → O=C[C@@H]([SiH3])C[C@H]1CO1

barrier, reaction energy (kcal/mol)
R = methoxymethyl, 44.2, -29.1
R = H, 44.5, -30.0
R = methyl, 45.2, -26.3
R = aminomethyl, 47.5, -26.6
R = propargyl, 49.3, -29.7
R = hydroxy, 49.4, -24.0
R = formyl, 49.9, -29.1
R = oxiranyl, 51.2, -26.5
R = dihydroxyboryl, 52.4, -30.5
R = dimethylphosphino, 52.9, -26.6